Computed reactions and their energies (gas phase, no zero-point energy; reactants and products apart; machine-learned potential, ±0.6 kcal/mol)

reactant: CC(Br)CC(=O)O.CS
product: CSC(=O)CC(C)Br.O
reaction energy: 1.2 kcal/mol

reactant: CC(Br)CC(=O)O.CS
product: CSC(O)(O)CC(C)Br
reaction energy: 5.3 kcal/mol

reactant: CC(Br)CC(=O)O.CS
product: CC(Br)CC(=O)CS.O
reaction energy: 9.7 kcal/mol

reactant: CC(=O)NCCBr.CO
product: COC(C)(O)NCCBr
reaction energy: 4.6 kcal/mol

reactant: CC(Br)B(O)O.CO
product: COB(O)C(C)Br.O
reaction energy: -1.7 kcal/mol

reactant: CC(Br)B(O)O.CO
product: CCBr.COB(O)O
reaction energy: -28.1 kcal/mol